Calculated reactions, lowest barriers found (electronic energies, gas phase; products apart; closed-shell steps only; from a machine-learned potential, ±0.03 eV)

reaction, reaction energy, barrier (eV)
C=NCC(=C)C(C)(C)NCC -> CCNC(C)(C)C1C=NCC1 | -0.98 | 2.99
C=NCC(=C)C(C)(C)NCC -> C=[NH+][CH-]C(=C)C(C)(C)NCC | 0.74 | 3.01
C=NCC(=C)C(C)(C)NCC -> C=C.C=NCC(=C)C(C)(C)N | 0.86 | 3.07
CC1=C([O-])N[N+]1=O -> C=C1C(=O)NN1O | 0.18 | 2.18
CC1=C([O-])N[N+]1=O -> CC1C([O-])=N[N+]1=O | -0.32 | 4.05